Computed reactant, transition state and product (electronic energies, gas phase; ±0.6 kcal/mol)

CSC1(N)CC(=O)N1F → CSC(=N)C/C(O)=N/F

Start (Å)
C 0.383 -1.251 -2.148
S 0.603 -1.662 -0.408
C -0.090 -0.193 0.349
N -1.458 0.029 -0.010
C 0.150 -0.101 1.871
C 0.649 1.331 1.612
O 0.789 2.336 2.236
N 0.807 1.009 0.259
F 0.592 1.956 -0.731
H 0.927 -2.008 -2.707
H -0.664 -1.293 -2.441
H 0.811 -0.276 -2.370
H -1.551 0.150 -1.010
H -1.812 0.872 0.428
H -0.768 -0.136 2.450
H 0.898 -0.781 2.266

Saddle point (Å), 15 kcal/mol above the start
C 0.297 -2.035 -1.402
S -1.029 -1.588 -0.272
C -0.689 0.087 -0.030
N -0.318 0.877 -1.049
C -1.170 0.749 1.211
C 0.269 1.167 1.633
O 0.629 2.316 1.790
N 0.928 0.006 1.420
F 2.315 0.269 1.313
H 1.242 -1.714 -0.964
H 0.281 -3.118 -1.471
H 0.153 -1.623 -2.398
H 0.188 0.467 -1.815
H -0.039 1.818 -0.806
H -1.654 0.057 1.891
H -1.778 1.630 1.029

Product (Å), -15 kcal/mol from the start
C -0.454 -1.825 -2.332
S -0.913 -1.699 -0.602
C -0.392 -0.074 -0.227
N 0.176 0.774 -0.992
C -0.693 0.332 1.198
C 0.498 0.957 1.870
O 1.183 1.904 1.243
N 0.736 0.538 3.057
F 1.836 1.243 3.575
H 0.621 -1.707 -2.456
H -0.735 -2.826 -2.648
H -0.995 -1.098 -2.932
H 0.347 0.435 -1.933
H 0.936 1.853 0.295
H -1.027 -0.511 1.798
H -1.497 1.069 1.165

Changing bonds at start, saddle and product (Å; atoms numbered as listed): C3–N8 1.50, 2.17, 3.53; N4–H14 1.01, 1.01, 1.84; O7–H14 3.49, 2.73, 0.98


CC1[SiH2]OC=C1N → CC1[SiH2]OCC1=N ([1,3] hydrogen shift)

Start (Å)
C 0.593 -0.257 -1.699
C -0.449 -0.042 -0.594
Si -0.752 1.754 -0.112
O -0.085 1.689 1.413
C 0.174 0.358 1.711
C 0.018 -0.562 0.748
N 0.369 -1.923 0.857
H 0.839 -1.312 -1.802
H 1.515 0.276 -1.469
H 0.224 0.107 -2.657
H -1.381 -0.541 -0.877
H -2.176 2.129 -0.036
H -0.032 2.736 -0.943
H 0.513 0.179 2.719
H -0.375 -2.531 0.542
H 0.627 -2.180 1.799

Saddle point (Å), 67 kcal/mol above the start
C 0.069 -0.495 -1.865
C -0.554 -0.103 -0.530
Si -0.517 1.740 -0.007
O -0.103 1.571 1.579
C 0.156 0.192 1.866
C 0.140 -0.613 0.685
N 1.018 -1.583 0.870
H 0.026 -1.572 -2.028
H 1.115 -0.193 -1.900
H -0.446 -0.016 -2.695
H -1.606 -0.404 -0.480
H -1.832 2.392 -0.151
H 0.484 2.503 -0.781
H -0.458 -0.177 2.684
H 0.891 -2.469 0.380
H 1.240 -0.894 1.974

Product (Å), -3 kcal/mol from the start
C -0.136 -0.658 -1.831
C -0.514 -0.148 -0.451
Si -0.393 1.680 -0.033
O -0.126 1.482 1.581
C 0.190 0.135 1.943
C 0.333 -0.695 0.681
N 1.157 -1.662 0.657
H -0.236 -1.743 -1.898
H 0.894 -0.400 -2.072
H -0.777 -0.227 -2.598
H -1.553 -0.414 -0.216
H -1.617 2.466 -0.259
H 0.737 2.335 -0.724
H -0.614 -0.260 2.567
H 1.157 -2.118 -0.255
H 1.120 0.109 2.506

Changing bonds at start, saddle and product (Å; atoms numbered as listed): N7–H16 1.01, 1.32, 2.56; C5–H16 2.58, 1.54, 1.09